Computed reactions, easiest found (gas phase, electronic energies; products apart; from a machine-learned potential, ±3 kJ/mol)

reaction, barrier, reaction energy (kJ/mol)
CCOC(=C=CP)/N=N\C -> C=N/N=C(\C=C/P)OCC | 75 | -170
CCOC(=C=CP)/N=N\C -> C=N/N=C(\C=C\P)OCC | 80 | -173
CCOC(=C=CP)/N=N\C -> C/N=N\C(=O)/C=C/P.C=C | 190 | -49